Calculated barriers (gas phase, no zero-point energy; from a machine-learned potential)

Start: O=COC1CCS1

| product | barrier (kcal/mol) |
|---|---|
| C1=CSC1.O=CO | 46.3 ± 0.5 |
| O=CCCSC=O | 47.3 ± 0.5 |
| C=COC=O.C=S | 55.4 ± 2.1 |
| OC1CCS1.[C-]#[O+] | 65.9 ± 0.5 |